Isomers, calculated energies in kJ/mol (gas phase, no zero-point energy; best shapes found; machine-learned potential, ±2 kJ/mol)

isomer,energy
CC(C)CC(C)(N)Br,0
CC(C)C(C)(N)CBr,19
CC(C)C(C)([NH3+])[CH-]Br,279